Calculated barriers (electronic energies, gas phase; closed-shell steps only)

reaction, barrier (kcal/mol)
CN1[BH2-]C(=[N+](C)C)C=C1>>CN1BC(N(C)C)C=C1,16.1 ± 0.6
CN1[BH2-]C(=[N+](C)C)C=C1>>CB/N=C\C=C\N(C)C,110.0 ± 0.7
CCC(O)(C#N)ON>>CCC(=O)C#N.NO,50.2 ± 0.6
CCC(O)(C#N)ON>>CCC(O)=C=N.N=O,64.2 ± 0.6
CCC(O)(C#N)ON>>CC.N#CC(=O)ON,90.2 ± 0.6
C/C=N/OCBr>>CC#N.OCBr,54.0 ± 0.5
C/C=N/OCBr>>C=CNOCBr,70.1 ± 0.4
C=C(C=C=O)CCC>>CCCC1=CC(=O)C1,29.1 ± 0.3
C=C(C=C=O)CCC>>C=C.C=C(C)C=C=O,58.9 ± 0.3
C=C(C=C=O)CCC>>C=C1CCCC(=O)C1,64.5 ± 0.3
C=C(C=C=O)CCC>>C=C(C#CO)CCC,91.5 ± 0.3
NCO/C=C1/CCC1CS>>C=N.O=C[C@@H]1CC[C@H]1CS,37.7 ± 0.7
NCO/C=C1/CCC1CS>>C=S.NCOC=C1CCC1,103.3 ± 0.8
C[SiH2]CC1(F)OC=CCN1C>>C[SiH2]/C=C1/OC=CCN1C.F,37.7 ± 0.8
C[SiH2]CC1(F)OC=CCN1C>>CN1C[C@@H]2CO[C@@]1(F)C[Si@H]2C,64.3 ± 0.8
C[SiH2]CC1(F)OC=CCN1C>>CN1CC[C@@H]2O[C@@]1(F)C[Si@H]2C,78.7 ± 0.8
CC(C=O)CCN>>C[C@@H]1CCN[C@@H]1O,29.8 ± 0.5
CC(C=O)CCN>>C[C@@H]1CCN[C@H]1O,33.2 ± 0.5
CC(C=O)CCN>>C/C=C/O.C=CN,61.6 ± 0.5
CC(C=O)CCN>>C=CC(C)C=O.N,66.6 ± 0.5
CC(C=O)CCN>>C/C(=C\O)CCN,75.2 ± 0.5
CC(C=O)CCN>>C/C=C/CN.C=O,75.3 ± 0.5
CC(C=O)CCN>>CCCCNC=O,75.7 ± 0.5
O=NC(Cl)=C1CC1>>C=C1CON=C1Cl,29.9 ± 0.5
O=NC(Cl)=C1CC1>>O/N=C(/Cl)C1=CC1,37.2 ± 0.5
O=NC(Cl)=C1CC1>>O=NC#CCCCl,82.2 ± 2.1